Calculated reaction energies (electronic energies, gas phase; reactants and products apart; closed-shell steps only; machine-learned potential, ±0.6 kcal/mol)

CP(C)[SiH2]Cl.NN
→ CPC.NN[SiH2]Cl: energy change -9 kcal/mol
→ CP(C)[SiH](Cl)NN.[H][H]: energy change -10 kcal/mol

* * *

CP(C)C.Cl[SiH2]Br
→ CP(C)C[SiH2]Br.Cl: energy change 21 kcal/mol
→ C.CP(C)[SiH](Cl)Br: energy change -13 kcal/mol

* * *

C[C@@H]1NO[C@@]1(O)[C@](C)(Cl)SF
→ C[C@H](NO)C(=O)[C@](C)(Cl)SF: energy change -11 kcal/mol
→ CC(Cl)(SF)C(=O)O.CC=N: energy change -40 kcal/mol

* * *

C#N.CC[SiH2]Cl
→ CC[SiH2]/N=C\Cl: energy change 8 kcal/mol
→ C=N[SiH](Cl)CC: energy change -26 kcal/mol
→ CC[SiH](Cl)C#N.[H][H]: energy change -6 kcal/mol
→ CC[SiH2]C#N.Cl: energy change 13 kcal/mol
→ CC/C=N\[SiH2]Cl: energy change -19 kcal/mol
→ CC.N#C[SiH2]Cl: energy change -8 kcal/mol

* * *

C=CO.Cl[SiH2]c1ccccc1
→ O[C@@H]1C[C@@H]2C=C[C@H]1C([SiH2]Cl)=C2: energy change 0 kcal/mol
→ O[C@@H]1C[C@H]2C=C[C@]1([SiH2]Cl)C=C2: energy change 4 kcal/mol
→ O[C@@H]1C[C@]2([SiH2]Cl)C=C[C@H]1C=C2: energy change 5 kcal/mol
→ O=CC[C@@H]1C=CC=C[C@H]1[SiH2]Cl: energy change 2 kcal/mol
→ O=CCC1([SiH2]Cl)C=CC=CC1: energy change 4 kcal/mol
→ O=CCC1C=C([SiH2]Cl)C=CC1: energy change 3 kcal/mol

* * *

CCC(=O)OC(=O)N=O
→ CC=C=O.O=NC(=O)O: energy change 27 kcal/mol
→ O=NC1(O)CCC(=O)O1: energy change -15 kcal/mol

* * *

CN.FC(F)(F)O[SiH2]Cl
→ NC[SiH2]Cl.OC(F)(F)F: energy change 22 kcal/mol

* * *

FC(F)[SiH2]Cl.O=CO
→ C=O.O[SiH](Cl)C(F)F: energy change -18 kcal/mol
→ O=CO[SiH](Cl)C(F)F.[H][H]: energy change -18 kcal/mol
→ OC(O[SiH2]Cl)C(F)F: energy change -35 kcal/mol
→ FCF.O=CO[SiH2]Cl: energy change -29 kcal/mol
→ OC(O)[SiH](Cl)C(F)F: energy change -1 kcal/mol

* * *

O=C(CF)OC(=S)C[SiH3]
→ O=C(CF)SC(=O)C[SiH3]: energy change -5 kcal/mol
→ C=C=S.O=C(CF)O[SiH3]: energy change 0 kcal/mol
→ O=C(O)CF.[SiH3]C=C=S: energy change 14 kcal/mol
→ O=C(S)C[SiH3].O=C=CF: energy change 36 kcal/mol
→ FCC1O[SiH2]CC(=S)O1: energy change -29 kcal/mol

* * *

C=C[SiH2]Cl.c1ccncc1
→ Cl[SiH2][C@@H]1C[C@@H]2C=C[C@H]1N=C2: energy change -5 kcal/mol
→ Cl[SiH2][C@@H]1C[C@H]2C=C[C@@H]1C=N2: energy change -5 kcal/mol
→ Cl[SiH2]C1CN2C=CC1C=C2: energy change 16 kcal/mol
→ C=C[Si@@H](Cl)[C@H]1C=CCC=N1: energy change 0 kcal/mol
→ C=C[Si@@H](Cl)[C@@H]1C=CCC=N1: energy change 0 kcal/mol
→ C=C[SiH](Cl)N1C=CCC=C1: energy change -17 kcal/mol
→ Cl/[SiH]=C/CN1C=CC=CC1: energy change 35 kcal/mol
→ Cl[SiH2]/C=C/C1C=CCC=N1: energy change 7 kcal/mol

* * *

C=COOC([O-])=C=[NH2+]
→ [NH2+]=C(CC=O)C(=O)[O-]: energy change -105 kcal/mol

* * *

C=CBOC
→ BC=C.C=O: energy change 61 kcal/mol
→ COB1CC1: energy change 17 kcal/mol
→ C=[O+][BH-]1CC1: energy change 53 kcal/mol
→ COB1C=C1.[H][H]: energy change 55 kcal/mol
→ C.C=CB=O: energy change -11 kcal/mol
→ B=O.C.C#C: energy change 37 kcal/mol
→ BOC.C#C: energy change 50 kcal/mol
→ B1CCCO1: energy change -17 kcal/mol